Calculated start, saddle point and product (gas phase, no zero-point energy; ±3 kJ/mol)

CC1(N=C=S)CNCO1 → CC1=CNCO1.N#CS

Reactant (Å):
C 1.11 0.35 1.74
C 0.28 0.28 0.48
N 0.16 1.63 -0.08
C -0.45 2.15 -0.98
S -1.20 2.91 -2.14
C 0.80 -0.65 -0.63
N -0.40 -0.98 -1.37
C -1.41 -1.06 -0.35
O -0.99 -0.23 0.77
H 2.09 0.77 1.52
H 1.22 -0.64 2.16
H 0.61 0.99 2.46
H 1.56 -0.19 -1.25
H 1.21 -1.55 -0.16
H -0.62 -0.22 -2.01
H -1.50 -2.07 0.03
H -2.38 -0.71 -0.71

Transition state (Å), 161 kJ/mol above it:
C 1.27 0.10 1.58
C 0.36 -0.35 0.51
N -0.66 2.60 0.84
C -0.37 2.57 -0.29
S 0.11 2.35 -1.87
C 0.58 -0.42 -0.87
N -0.64 -0.96 -1.46
C -1.41 -1.40 -0.34
O -0.85 -0.72 0.85
H 2.16 0.57 1.15
H 1.57 -0.76 2.18
H 0.75 0.81 2.21
H 0.56 0.87 -1.29
H 1.55 -0.71 -1.26
H -1.11 -0.19 -1.94
H -1.28 -2.46 -0.14
H -2.46 -1.14 -0.41

Product (Å), at 117 kJ/mol:
C 1.35 -0.02 1.38
C 0.47 -0.52 0.30
N -0.94 3.22 1.51
C -0.63 2.99 0.42
S -0.18 2.74 -1.19
C 0.69 -0.78 -1.00
N -0.52 -1.24 -1.62
C -1.34 -1.56 -0.46
O -0.84 -0.76 0.64
H 2.33 0.24 0.98
H 1.46 -0.77 2.16
H 0.90 0.87 1.83
H 0.27 1.48 -0.97
H 1.61 -0.70 -1.55
H -0.95 -0.50 -2.17
H -1.18 -2.60 -0.19
H -2.39 -1.34 -0.61

Changing bonds at start, saddle and product (Å; atoms numbered as listed): C2-N3 1.47, 3.14, 4.18; C6-H13 1.09, 1.35, 2.30; S5-H13 4.24, 1.66, 1.35


CCC(C)(O)C(C)(C)F → C=C(C)C(C)(O)CC.F (loss of hydrogen fluoride)

Reactant (Å):
C 1.54 -1.46 1.61
C 0.30 -0.72 1.13
C 0.55 0.16 -0.10
C 1.21 -0.62 -1.23
O 1.44 1.19 0.35
C -0.75 0.84 -0.58
C -1.69 -0.08 -1.32
C -1.46 1.62 0.50
F -0.32 1.80 -1.53
H 1.34 -1.94 2.57
H 1.85 -2.23 0.91
H 2.37 -0.77 1.74
H -0.06 -0.07 1.93
H -0.49 -1.43 0.90
H 2.22 -0.89 -0.94
H 1.27 -0.01 -2.13
H 0.66 -1.53 -1.46
H 1.52 1.82 -0.38
H -2.59 0.48 -1.61
H -1.23 -0.47 -2.22
H -2.00 -0.91 -0.69
H -1.98 0.95 1.18
H -2.19 2.28 0.04
H -0.75 2.22 1.08

Transition state (Å), 220 kJ/mol above it:
C 1.50 -1.32 1.90
C 0.23 -0.70 1.32
C 0.48 -0.00 -0.03
C 1.08 -0.95 -1.06
O 1.36 1.07 0.21
C -0.86 0.55 -0.46
C -1.62 -0.01 -1.50
C -1.45 1.66 0.34
F 0.07 1.83 -1.91
H 1.31 -1.68 2.91
H 1.85 -2.16 1.30
H 2.29 -0.57 1.95
H -0.16 0.04 2.01
H -0.53 -1.47 1.18
H 2.10 -1.18 -0.75
H 1.13 -0.46 -2.03
H 0.52 -1.88 -1.14
H 1.26 1.63 -0.59
H -2.67 0.25 -1.55
H -0.96 0.83 -2.10
H -1.34 -0.99 -1.88
H -2.07 1.20 1.11
H -2.08 2.27 -0.29
H -0.68 2.26 0.81

Product (Å), at 51 kJ/mol:
C 1.51 -1.31 1.95
C 0.22 -0.72 1.39
C 0.37 -0.08 0.01
C 0.96 -1.06 -0.99
O 1.26 1.02 0.19
C -0.99 0.46 -0.42
C -1.63 0.04 -1.53
C -1.61 1.51 0.46
F 0.47 2.03 -2.51
H 1.37 -1.61 2.98
H 1.83 -2.19 1.39
H 2.31 -0.57 1.91
H -0.14 0.04 2.08
H -0.55 -1.49 1.33
H 1.96 -1.33 -0.67
H 1.05 -0.60 -1.98
H 0.36 -1.96 -1.08
H 1.38 1.45 -0.66
H -2.59 0.45 -1.80
H -0.26 1.53 -2.23
H -1.23 -0.73 -2.17
H -1.99 1.06 1.37
H -2.44 2.00 -0.05
H -0.87 2.26 0.74

Changing bonds at start, saddle and product (Å; atoms numbered as listed): C6-F9 1.42, 2.15, 3.00; C7-H20 1.09, 1.23, 2.14; F9-H20 2.54, 1.45, 0.93